Calculated relative energies of isomers, kJ/mol (gas phase, no zero-point energy; best shapes found; ±3 kJ/mol)

COC1=CCC=C1F < COC1=C(F)C=CC1 < COC1=C(F)CC=C1
0, 15, 17

C[C@@H]1CCC(=O)[C@@]1(C)N < C=C(N)C(=O)CCCC < CCCCC(=O)C(C)=N < C=C1NC1(O)CCCC < CCCCC1(O)CC1=N
0, 54, 55, 211, 212

C=N[C@@H]1C[C@@H]2[C@H](C(=O)Cl)OBN21 < C=N[C@@H]1CCN1B1O[C@H]1C(=O)Cl < C=NC1CC=[N+]1[BH-]1OC=C(Cl)O1 < C=C/[N+](=C/N=C)[BH-]1OC1C(=O)Cl < C=NC1CC=[N+]1[BH-]1OC1C(=O)Cl
0, 72, 76, 123, 156

CN1CN=CC1F < C=NC/C(F)=N/C < C=N/C=C(\F)NC < C=NC1(F)CN1C
0, 42, 66, 115